Computed reactant, transition state and product (gas phase, no zero-point energy; from a machine-learned potential, ±0.6 kcal/mol)

CC/C=N/PC(O)=S → CC/C=[NH+]/PC(=O)[S-] ([1,4] hydrogen shift)

16
reactant, positions in Å
C -2.53 -0.29 0.04
C -1.50 0.34 -0.91
C -0.33 0.86 -0.14
N 0.84 0.39 -0.29
P 2.23 0.98 0.55
C 3.19 -0.59 0.46
O 2.75 -1.48 -0.43
S 4.52 -0.77 1.36
H -2.87 0.43 0.78
H -3.40 -0.64 -0.52
H -2.10 -1.14 0.56
H -1.15 -0.38 -1.64
H -1.97 1.17 -1.44
H -0.54 1.65 0.58
H 1.81 0.78 1.89
H 1.90 -1.13 -0.78

16
transition state, 11 kcal/mol above the reactant
C -2.17 -0.60 -0.09
C -1.39 0.29 -1.06
C -0.35 1.05 -0.31
N 0.80 0.55 -0.08
P 2.22 1.12 0.82
C 2.94 -0.60 0.61
O 2.26 -1.34 -0.17
S 4.33 -0.87 1.45
H -2.63 -0.02 0.71
H -2.96 -1.14 -0.62
H -1.51 -1.33 0.37
H -0.91 -0.32 -1.82
H -2.06 0.99 -1.55
H -0.60 2.03 0.09
H 1.66 0.87 2.09
H 1.23 -0.51 -0.37

16
product, +9 kcal/mol relative to the reactant
C -2.61 -0.21 -0.08
C -1.38 0.13 -0.92
C -0.33 0.77 -0.09
N 0.83 0.29 0.09
P 2.33 0.91 0.93
C 3.30 -0.54 0.27
O 2.75 -1.33 -0.51
S 4.81 -0.42 0.98
H -3.01 0.68 0.40
H -3.39 -0.63 -0.72
H -2.37 -0.94 0.68
H -0.97 -0.76 -1.40
H -1.66 0.84 -1.71
H -0.57 1.69 0.43
H 1.97 0.27 2.13
H 1.15 -0.58 -0.41

Bond lengths, start to saddle to product (Å; atoms in order): O7-H16 0.98, 1.34, 1.77; N4-H16 1.92, 1.19, 1.05